Calculated reactions, lowest barriers found (gas phase, electronic energies; products apart; ±0.5 kcal/mol)

**NC1(O)NOCO1**

| product | barrier (kcal/mol) | reaction energy (kcal/mol) |
|---|---|---|
| NC(=O)NOCO | 25.9 | -10.5 |
| N.O=C1NOCO1 | 36.8 | 0.6 |
| N=C(O)NOCO | 44.7 | 0.7 |
| NC1=NOCO1.O | 45.4 | 7.8 |
| N=C1NOCO1.O | 52.6 | 12.7 |